Isomers, calculated energies in eV (gas phase, electronic energies; best shapes found; machine-learned potential, ±0.03 eV)

CSCC(Cl)C(=O)[O-] < COC(=O)C(Cl)C[S-] < CO/C([O-])=C(\Cl)CS < CO/C([O-])=C(/Cl)CS < COC(=O)SC[CH-]Cl
0.00, 0.68, 1.40, 1.44, 2.70

FC(F)c1ccc(C2CCC2)[nH]1 < FC(F)C1C=CC(C2CCC2)=N1 < FC(F)C1=NC(C2CCC2)C=C1
0.00, 0.58, 0.68

O=[N+]([O-])c1ccc(Br)[nH]1 < O=NOc1ccc(Br)[nH]1 < [O-]/[N+](O)=C1\C=CC(Br)=N1 < [O-][N+]1=C2NC(Br)=CC2O1 < [O-][N+]1=C2C=CC(Br)(N2)O1
0.00, 0.26, 0.60, 2.47, 3.74

CC1(Br)CCN=N1 < BrCC1CCN=N1 < C[C@@H]1N=NC[C@@H]1Br
0.00, 0.10, 0.11